Loss of hydrogen chloride: 12 computed examples (electronic energies, gas phase; products apart; closed-shell steps only; machine-learned potential, ±0.6 kcal/mol)

barrier, reaction energy in kcal/mol
- CCCCC(C)(Cl)NC → C=C(CCCC)NC.Cl: 21.4, +19.8
- FC1(Cl)CONS1 → Cl.FC1=CONS1: 46.7, +24.0
- CC[C@H]1O[C@@]1(C)Cl → C=C1OC1CC.Cl: 49.3, +28.5
- C/N=C\C(=N)Cl → C=NC=C=N.Cl: 50.6, +27.1
- C[SiH2]CC([SiH3])(Cl)CN → C[SiH2]C/C([SiH3])=C/N.Cl: 51.6, +12.4
- C[C@H](Cl)[C@H]1CO[C@@](N)(S)C1 → C/C=C1/COC(N)(S)C1.Cl: 55.2, +18.0
- N[C@H]1C[C@H](CF)[C@H](Cl)C1 → Cl.N[C@@H]1C=C[C@@H](CF)C1: 57.1, +18.5
- C[C@H](Cl)[C@H](O)N(C)C → C/C=C(\O)N(C)C.Cl: 60.0, +14.0
- CO[C@H](O)[C@H](C)CCl → C=C(C)C(O)OC.Cl: 61.8, +19.4
- ClCC1CCSC1 → C=C1CCSC1.Cl: 61.9, +18.5
- CCC(C)/C(Cl)=C/F → CCC(C)=C=CF.Cl: 77.6, +29.9
- ClC1=CCC=CC1 → C1=CC=CCC=1.Cl: 92.0, +62.2